[1,3] hydrogen shift, calculated barrier and reaction energy (electronic energies, gas phase; closed-shell steps only; ±2 kJ/mol)

barrier, reaction energy in kJ/mol
O=C1C=NNSN1 | OC1=NSNN=C1 | 192 | 29
CC#CCC(C)(Cl)C(N)=S | CC#CCC(C)(Cl)C(=N)S | 165 | 54
CC/C(=C/S)C(N)=C(Cl)Cl | CCC(C=S)C(N)=C(Cl)Cl | 272 | 13
NN1CC1CC(=O)F | [NH3+]N1C[C-]1CC(=O)F | 280 | 266
CC1=CNCC1O | C[C@H]1C=[NH+]C[C@@H]1[O-] | 235 | 188
C/C(=C/CO)N(C)C | C=C(CCO)N(C)C | 297 | -19
CCC1=CC=NC1S | CCC1=CC=[NH+]C1[S-] | 123 | 61
CS(=O)CCS(C)=O | [CH2-][S+](O)CCS(C)=O | 211 | 119
C=C1NC(=N)CB(ON)O1 | CC1=NC(=N)CB(ON)O1 | 260 | -31
CC(C)CO/C=C/N | CC(C)COCC=N | 275 | -8
C/N=C1\ON=CCC1Cl | CNC1=C(Cl)CC=NO1 | 259 | 22
C=C(C)NCC(C)(O)O | CC(C)=NCC(C)(O)O | 273 | -12
CC1OCNC1=O | CC1OCN=C1O | 221 | 35
COC1CCSCC1=O | COC1CCSC=C1O | 301 | 32
CS(=O)CCC=O | [CH2-][S+](O)CCC=O | 214 | 118